Loss of carbon dioxide: 12 computed examples (electronic energies, gas phase; closed-shell steps only; from a machine-learned potential, ±0.8 kcal/mol)

barrier in kcal/mol
CO/C(CC(=O)O)=N/CCC(=O)O | CC/N=C(\CC(=O)O)OC.O=C=O | 77.0
CO/C(CCl)=N/COC(C)=O | C=NC(C)(CCl)OC.O=C=O | 87.7
C/N=C(\CCC(=O)O)OC | CC/C(=N\C)OC.O=C=O | 77.8
CO/C(CC(=O)O)=N/CSC | C=C(NCSC)OC.O=C=O | 37.2
CO/C(CC(=O)O)=N/CCC(=O)O | CO/C(C)=N/CCC(=O)O.O=C=O | 76.2
CO/C(CC(=O)O)=N/CSC | CO/C(C)=N/CSC.O=C=O | 74.8
C/N=C(\C)OC(=O)O | C/N=C(\C)O.O=C=O | 43.6
CO/C(CC(=O)O)=N/C[SiH3] | C=C(NC[SiH3])OC.O=C=O | 38.9
CO/C(CC(=O)O)=N/C[SiH3] | CO/C(C)=N/C[SiH3].O=C=O | 76.0
CO/C(CCCO)=N/CC(=O)O | C=NC(CCCO)OC.O=C=O | 67.3
C#CC/N=C(/CCC(=O)O)OC | C#CC/N=C(/CC)OC.O=C=O | 74.8
C/N=C(\CC(=O)O)OC | C=C(NC)OC.O=C=O | 37.2